Calculated start, saddle point and product (gas phase, no zero-point energy; ±0.5 kcal/mol)

CCC#CC(F)=S → CC=C=C=C(F)S ([1,5] hydrogen shift)

Reactant (Å):
C 1.927 0.564 0.129
C 0.523 1.143 0.302
C -0.517 0.150 0.062
C -1.363 -0.690 -0.142
C -2.367 -1.666 -0.360
F -1.979 -2.588 -1.253
S -3.813 -1.737 0.335
H 2.674 1.335 0.305
H 2.094 -0.248 0.833
H 2.060 0.174 -0.877
H 0.366 1.972 -0.389
H 0.396 1.545 1.307

Transition state (Å), 54.1 kcal/mol above it:
C 1.608 0.909 0.668
C 0.309 0.797 -0.086
C 0.056 -0.146 -1.038
C -0.678 -1.077 -1.472
C -1.646 -1.617 -0.645
F -1.898 -2.916 -0.698
S -2.338 -0.695 0.568
H 1.431 1.335 1.654
H 2.070 -0.068 0.791
H 2.310 1.559 0.147
H -0.256 1.719 -0.217
H -0.965 0.153 0.581

Product (Å), at 17.9 kcal/mol:
C 2.369 0.617 -0.275
C 0.979 1.022 0.115
C -0.055 0.203 0.090
C -1.029 -0.606 0.049
C -2.079 -1.396 0.023
F -1.979 -2.675 -0.379
S -3.735 -1.035 0.464
H 3.061 0.794 0.549
H 2.406 -0.436 -0.540
H 2.715 1.204 -1.126
H 0.814 2.045 0.434
H -3.464 0.216 0.848

Bond lengths, start to saddle to product (Å; atoms in order): C2–H12 1.09, 1.58, 4.57; S7–H12 5.42, 1.61, 1.34